[1,5] shift of a group: 12 computed examples (gas phase, no zero-point energy; closed-shell steps only; from a machine-learned potential)

barrier, reaction energy in kcal/mol
C=C(C)/C(=N\C[SiH3])SC | C=N/C(SC)=C(/C)C[SiH3] | 34.4 ± 0.6 | +0.5 ± 0.6
C=C/C(CC)=C(\C)CBr | C=C(C)/C(=C\CBr)CC | 43.3 ± 0.8 | +0.1 ± 0.6
F/C(OCS)=C1\C=CC1F | FC(F)(OCS)C1=CC=C1 | 69.1 ± 0.7 | +21.5 ± 0.7
CC1(F)C=CC(N)=N1 | CC1C=C(N)N=C1F | 45.6 ± 0.6 | +4.8 ± 0.6
CC1=CC=CC1(F)SCN | CC1=C(SCN)C(F)C=C1 | 46.8 ± 0.8 | -1.2 ± 0.7
O=C(N=S)N1CC1 | C=[N+]1CSN=C1[O-] | 36.0 ± 2.1 | -21.9 ± 2.1
CC1(F)C=CC(N)=N1 | Cn1c(N)ccc1F | 65.8 ± 0.6 | +8.2 ± 0.6
CC1(F)C=CC(N)=N1 | CC1=NC(N)=CC1F | 35.7 ± 0.6 | +9.1 ± 0.6
C=CN=C=C1[SiH2]C(=O)S1 | O=C1[SiH2]C#C/N=C/CS1 | 58.7 ± 2.1 | +34.3 ± 0.6
CC#C/N=C(/Br)C(=O)Br | CC(Br)=C=NC(Br)=C=O | 40.8 ± 0.7 | +4.8 ± 0.6
C=CN=C=C1[SiH2]C(=O)S1 | O=C1[SiH2]C#C/N=C\CS1 | 45.9 ± 2.1 | +4.5 ± 0.7
OC(S)C1=NN=C(F)OC1 | O/C=C1/COC(F)(S)N=N1 | 54.6 ± 2.1 | +8.9 ± 0.7